Easiest reactions found, calculated (electronic energies, gas phase; products apart; ±0.6 kcal/mol)

CC(N)NCC(N)=S

| product | barrier (kcal/mol) | reaction energy (kcal/mol) | kind |
|---|---|---|---|
| CC(N)NCC(=N)S | 45.8 | +13.4 | [1,3] hydrogen shift |
| C/C=N/CC(N)=S.N | 54.1 | +10.6 | loss of ammonia |
| CC=N.NCC(N)=S | 59.2 | +16.2 |  |
| C=C(N)S.CC(=N)N | 63.5 | +19.6 |  |
| CC(N)N/C=C(/N)S | 68.3 | +17.1 | [1,3] hydrogen shift |
| C=CNCC(N)=S.N | 74.1 | +17.2 | loss of ammonia |